Lowest calculated barriers found (gas phase, no zero-point energy; closed-shell steps only; machine-learned potential)

From C[C@@H]1C[C@H]1C#CN=O

| product | barrier (kcal/mol) | reaction energy (kcal/mol) | kind |
|---|---|---|---|
| CC1[C@H]2C(=C=NO)[C@H]12 | 60.3 ± 0.6 | 10.4 ± 0.6 |  |
| C[C@]12C[C@H]1C2=C=NO | 61.0 ± 0.6 | 6.1 ± 0.6 |  |
| CC1CC1=C=C=NO | 62.5 ± 0.6 | 0.0 ± 0.6 | [1,5] hydrogen shift |
| CC1CC=C=C=NO1 | 77.5 ± 2.1 | 2.0 ± 0.6 | [1,5] shift of a group |